Easiest reactions found, calculated (gas phase, no zero-point energy; products apart; closed-shell steps only)

From C#CBC=C(C)C

| product | barrier (kcal/mol) | reaction energy (kcal/mol) |
|---|---|---|
| CC1(C)C=C2BC21 | 57.1 ± 0.5 | 43.2 ± 0.5 |
| C=C1BCC(C)=C1 | 58.6 ± 0.5 | -23.6 ± 0.5 |
| CC(C)=CB1C=C1 | 68.7 ± 2.1 | -6.6 ± 0.5 |

* * *

From BS/C(Cl)=C(\CC)CN

| product | barrier (kcal/mol) | reaction energy (kcal/mol) |
|---|---|---|
| [BH3-]/[S+]=C(Cl)\C(=C\C)CN | 40.2 ± 0.7 | 30.9 ± 0.6 |
| BS[C@@H](Cl)[C@]1(CC)CN1 | 69.5 ± 0.7 | 11.0 ± 0.6 |

* * *

From CCC1(NC)NN1C=N

| product | barrier (kcal/mol) | reaction energy (kcal/mol) |
|---|---|---|
| CC/C(NC)=[NH+]/[N-]C=N | 12.7 ± 0.6 | -18.0 ± 0.6 |
| CCC1(NC)[N-]N1C=[NH2+] | 36.4 ± 0.6 | 23.4 ± 0.6 |
| CC/C(=N\C)N(N)C=N | 48.1 ± 0.6 | -19.7 ± 0.6 |

* * *

From SN[C@@]1(Cl)C[C@]1(Cl)CBr

| product | barrier (kcal/mol) | reaction energy (kcal/mol) |
|---|---|---|
| C=C(CBr)/C(Cl)=N/S.Cl | 38.5 ± 0.7 | -4.7 ± 0.6 |
| Cl.SNC1(Cl)C=C1CBr | 77.1 ± 0.6 | 35.0 ± 0.6 |